Calculated reactions (gas phase, no zero-point energy; closed-shell steps only; machine-learned potential, ±5 kJ/mol)

{
 "reactant": "CC(=O)COCOCc1ccc(C#N)cc1",
 "reactions_kj_mol": [
  {
   "product": "C=C(C)O.N#Cc1ccc(COC=O)cc1",
   "barrier": 254
  }
 ]
}